Computed reactant, transition state and product (gas phase, no zero-point energy; ±3 kJ/mol)

C/C(Cl)=C/C(C)O → C=C=CC(C)O.Cl (loss of hydrogen chloride)

Start (Å)
C -0.0 -2.5 0.8
C 0.3 -1.1 0.4
Cl 1.9 -0.8 -0.1
C -0.6 -0.0 0.5
C -0.4 1.4 0.1
C -0.3 1.6 -1.5
O 0.8 2.0 0.7
H 0.2 -3.1 0.0
H -1.0 -2.5 1.2
H 0.7 -2.8 1.7
H -1.6 -0.3 0.8
H -1.2 2.0 0.4
H -0.2 2.6 -1.7
H -1.2 1.2 -1.9
H 0.5 1.0 -1.9
H 1.5 1.5 0.4

Saddle point (Å), 260 kJ/mol above the start
C -0.1 -2.4 1.0
C -0.6 -1.1 0.6
Cl 2.3 -0.7 0.2
C -1.1 0.0 0.3
C -0.4 1.4 -0.0
C -0.0 1.4 -1.5
O 0.6 1.8 0.8
H -0.2 -3.2 0.3
H -0.2 -2.6 2.0
H 1.1 -2.0 0.9
H -2.2 -0.0 0.3
H -1.2 2.1 0.1
H 0.3 2.4 -1.8
H -0.9 1.2 -2.2
H 0.8 0.7 -1.7
H 1.3 1.1 0.7

Product (Å), 115 kJ/mol from the start
C -0.2 -2.2 1.4
C -0.7 -1.1 0.8
Cl 2.9 -1.1 0.1
C -1.2 -0.1 0.1
C -0.6 1.2 -0.1
C -0.3 1.5 -1.6
O 0.6 1.3 0.7
H 0.3 -3.0 0.9
H -0.4 -2.3 2.5
H 1.8 -1.3 0.8
H -2.2 -0.2 -0.3
H -1.2 2.0 0.3
H 0.1 2.5 -1.7
H -1.2 1.4 -2.1
H 0.4 0.7 -2.0
H 1.3 0.9 0.2

Bond lengths, start to saddle to product (Å; atoms in order): C1–H10 1.09, 1.17, 2.36; C2–Cl3 1.75, 2.91, 3.72; Cl3–H10 2.92, 1.96, 1.29


CC(C)=C(C#CS)C(C)O → CC(C)=C(C=C=S)C(C)O

Start (Å)
C 2.4 0.1 0.7
C 1.0 0.7 0.5
C 0.9 2.2 0.6
C -0.1 -0.1 0.2
C -1.4 0.5 -0.0
C -2.5 0.9 -0.2
S -4.0 1.6 -0.6
C -0.1 -1.6 0.0
C -0.0 -2.0 -1.4
O -1.2 -2.1 0.7
H 2.4 -1.0 0.6
H 2.8 0.4 1.6
H 3.0 0.5 -0.1
H 1.6 2.7 -0.1
H -0.1 2.6 0.5
H 1.3 2.5 1.6
H -4.6 1.5 0.6
H 0.7 -2.0 0.6
H -0.1 -3.1 -1.5
H 0.9 -1.6 -1.9
H -0.9 -1.5 -2.0
H -2.0 -1.7 0.4

Saddle point (Å), 174 kJ/mol above the start
C 2.3 0.1 0.8
C 0.9 0.7 0.5
C 0.8 2.2 0.6
C -0.2 -0.0 0.2
C -1.4 0.6 -0.2
C -2.6 1.0 -0.4
S -4.1 1.7 -0.9
C -0.2 -1.5 0.1
C 0.0 -2.0 -1.4
O -1.4 -2.1 0.6
H 2.3 -0.9 0.7
H 2.6 0.5 1.8
H 3.0 0.5 0.1
H 1.5 2.7 -0.1
H -0.1 2.6 0.4
H 1.2 2.5 1.6
H -3.3 1.1 0.6
H 0.6 -2.0 0.7
H -0.0 -3.1 -1.4
H 1.0 -1.6 -1.8
H -0.8 -1.6 -2.0
H -2.1 -1.7 0.1

Product (Å), -37 kJ/mol from the start
C 2.1 0.3 0.3
C 0.7 0.8 0.3
C 0.6 2.3 0.3
C -0.3 -0.0 0.4
C -1.7 0.5 0.3
C -2.1 1.3 -0.6
S -2.6 2.3 -1.7
C -0.2 -1.5 0.4
C -0.2 -2.1 -1.0
O -1.3 -2.1 1.2
H 2.2 -0.8 0.2
H 2.7 0.7 1.1
H 2.6 0.7 -0.6
H 0.8 2.7 -0.7
H -0.4 2.6 0.7
H 1.4 2.7 1.0
H -2.5 0.1 1.0
H 0.7 -1.8 1.0
H -0.2 -3.2 -0.9
H 0.6 -1.8 -1.5
H -1.1 -1.9 -1.5
H -2.0 -2.2 0.7

Changing bonds at start, saddle and product (Å; atoms numbered as listed): S7–H17 1.34, 1.72, 3.53; C5–H17 3.38, 2.08, 1.08